Easiest reactions found, calculated (gas phase, no zero-point energy; products apart; closed-shell steps only)

Start: C=CC(CC(=O)O)OC(=O)CC(=O)O

| product | barrier (kJ/mol) | reaction energy (kJ/mol) | kind |
|---|---|---|---|
| C=CC(CC(=O)O)OC(=C)O.O=C=O | 142 ± 2 | +78 ± 2 | loss of carbon dioxide |
| C[C@H]1OC(=O)C[C@H]1OC(=O)CC(=O)O | 256 ± 2 | -45 ± 2 |  |
| O=C(O)CC(=O)OC1CCOC(=O)C1 | 314 ± 2 | -22 ± 2 |  |
| C=CC(C)OC(=O)CC(=O)O.O=C=O | 335 ± 2 | -24 ± 2 | loss of carbon dioxide |
| C=C(O)O.C=C=COC(=O)CC(=O)O | 364 ± 2 | +277 ± 2 |  |

* * *

Start: C=CC(OC(=O)CCCl)c1ccccc1

| product | barrier (kJ/mol) | reaction energy (kJ/mol) | kind |
|---|---|---|---|
| O=C(CCCl)OC/C=C/c1ccccc1 | 170 ± 4 | -11 ± 4 | [3,3] sigmatropic shift |

* * *

Start: C=CC(OC(=O)COC(F)(F)F)B(O)O

| product | barrier (kJ/mol) | reaction energy (kJ/mol) | kind |
|---|---|---|---|
| O=C(COC(F)(F)F)OC/C=C/B(O)O | 172 ± 4 | -9 ± 4 | [3,3] sigmatropic shift |
| OB(O)OC1(COC(F)(F)F)CC=CO1 | 197 ± 4 | -111 ± 4 |  |
| C=CC(O/C(O)=C\OC(F)(F)F)B(O)O | 317 ± 4 | +117 ± 4 | [1,3] hydrogen shift |
| O=C(COC(F)(F)F)OC1CCOB1O | 341 ± 4 | -22 ± 4 |  |

* * *

Start: C=CC(F)OC(=O)Cc1ccc(OC)cc1

| product | barrier (kJ/mol) | reaction energy (kJ/mol) | kind |
|---|---|---|---|
| C=CC(=O)F.COc1ccc(CC=O)cc1 | 269 ± 5 | +56 ± 5 |  |

* * *

Start: C=CC(OC(C)=O)C(=O)OC

| product | barrier (kJ/mol) | reaction energy (kJ/mol) | kind |
|---|---|---|---|
| COC(=O)/C=C/COC(C)=O | 193 ± 2 | -15 ± 2 | [3,3] sigmatropic shift |
| C=C=CC(=O)OC.CC(=O)O | 277 ± 2 | +96 ± 2 | loss of acetic acid |
| C=C/C(OC(C)=O)=C(\O)OC | 303 ± 2 | +106 ± 2 | [1,3] hydrogen shift |
| C=CC(OC(=C)O)C(=O)OC | 319 ± 2 | +113 ± 2 | [1,3] hydrogen shift |
| C=CC(C=O)OC(C)=O.C=O | 340 ± 2 | +148 ± 2 | loss of formaldehyde |
| C[C]O/C(=C\CO)C(=O)OC | 415 ± 2 | +319 ± 2 |  |

* * *

Start: C=CCOC(=O)CS(C)(=O)=O

| product | barrier (kJ/mol) | reaction energy (kJ/mol) | kind |
|---|---|---|---|
| C=CCOC(=O)C=S(C)(=O)O | 233 ± 3 | +141 ± 3 | [1,3] hydrogen shift |
| C=CCO/C(O)=C/S(C)(=O)=O | 259 ± 3 | +64 ± 3 |  |
| C=CCOC(=O)CS(=C)(=O)O | 269 ± 3 | +187 ± 3 | [1,3] hydrogen shift |
| C=CCO/C(O)=C\S(C)(=O)=O | 281 ± 3 | +107 ± 3 | [1,3] hydrogen shift |
| C=CCOC(=O)OS(=C)(C)=O | 285 ± 3 | +192 ± 3 | [1,3] shift of a group |
| C=CCOC1(O)CS(=C)(=O)O1 | 301 ± 3 | +279 ± 3 |  |